Computed activation energies (gas phase, no zero-point energy; relative to separate molecules; ±3 kJ/mol)

**C/N=C\c1ccco1.S**
- CNC(S)c1ccco1: Ea = 91 kJ/mol  (addition)
- C/N=C\[C@@H]1C=C[C@@H](S)O1: Ea = 175 kJ/mol  (addition)
- C/N=C\[C@@H]1OC=C[C@H]1S: Ea = 209 kJ/mol  (addition)
- C/N=C\C1(S)CC=CO1: Ea = 221 kJ/mol  (addition)